Computed reactions and their energies (gas phase, electronic energies; reactants and products apart; closed-shell steps only; machine-learned potential, ±0.6 kcal/mol)

Reactions of CC(Cl)c1ccncc1

| product | reaction energy (kcal/mol) |
|---|---|
| C=Cc1ccncc1.Cl | +18 |
| ClCCc1ccncc1 | +1 |
| C[C@@H](Cl)[C@]12[C@@H]3[C@H]1N=C[C@@H]32 | +63 |
| ClC1CC12C=CNC=C2 | +38 |
| CC(Cl)=C1C=CNC=C1 | +17 |
| CC(Cl)C1=C=CN=CC1 | +73 |

---

Reactions of Cl.O=CCCCl

| product | reaction energy (kcal/mol) |
|---|---|
| OC(Cl)CCCl | -12 |
| CCCl.O=CCl | 0 |